CN(C)/C=C/N with 10 partners: lowest calculated barriers found (gas phase, no zero-point energy; relative to separate molecules; closed-shell steps only; ±0.6 kcal/mol)

barrier and reaction energy in kcal/mol
furan → CN(C)[C@@H](C=N)[C@H]1CC=CO1   37.0   -7.2
isoprene → C=CC(C)(C)C(C=N)N(C)C   31.1   -17.3
cyclopentadiene → CN(C)[C@@H]1[C@@H](N)[C@@H]2C=C[C@H]1C2   23.8   -24.4
hydrazine → CN(C)C([CH-][NH3+])NN   50.7   38.7
trimethylamine → CN(C)CC(CN)N(C)C   98.4   -17.0
hydrogen fluoride → CN(C)C(F)CN   22.6   -16.2
imidazole → CN(C)C(C=N)C1NC=CN1   31.7   10.2
methanol → COC(CN)N(C)C   39.2   -16.8
phosphaethene → CPC(C=N)N(C)C   14.2   -29.7
methanethiol → CSC(CN)N(C)C   30.5   -19.8